Easiest computed reactions found for c1cc[nH]c1, by partner (electronic energies, gas phase; relative to separate molecules; from a machine-learned potential)

| partner | products | barrier (kJ/mol) | reaction energy (kJ/mol) |
|---|---|---|---|
| nitric acid | O=[N+]([O-])OC1CC=CN1 | 95 ± 3 | 14 ± 3 |
| hydroxyborane | [OH2+][BH2-]n1cccc1 | 95 ± 2 | -1 ± 2 |
| nitrone | CN([O-])CC1C=CC=[NH+]1 | 103 ± 9 | 100 ± 9 |
| phosphine | PC1C=CCN1 | 186 ± 2 | 24 ± 2 |